Lowest calculated barriers found (gas phase, no zero-point energy; relative to separate molecules; products apart, ions in contact; closed-shell steps only; machine-learned potential)

Start: FC(S)OCS.O=NC1=CC1
→ O/N=C1/C[C@@H]1S[C@@H](F)OCS: barrier 11 ± 1 kcal/mol, energy change -56 ± 1 kcal/mol  (addition)
→ FC(S)OC[S-].O=[N+]=C1CC1: barrier 19 ± 2 kcal/mol, energy change 5 ± 2 kcal/mol  (hydrogen transfer between molecules)


Start: C=C(N)PF.CC1N=CCS1
→ C[C@@H]1N[C@@H](CC(=N)PF)CS1: barrier 21 ± 1 kcal/mol, energy change -18 ± 1 kcal/mol  (addition)
→ C[C@@H]1N[C@H](CC(=N)PF)CS1: barrier 25 ± 1 kcal/mol, energy change -17 ± 1 kcal/mol  (addition)
→ C[C@@H]1SC=CN1[C@](C)(N)PF: barrier 34 ± 1 kcal/mol, energy change -10 ± 1 kcal/mol  (addition)
→ CC1SCCN1C/C(N)=P\F: barrier 37 ± 1 kcal/mol, energy change -14 ± 1 kcal/mol  (addition)


Start: CSC(/N=C/N)NO
→ C=S.NC/N=C/NO: barrier 49 ± 1 kcal/mol, energy change 33 ± 1 kcal/mol
→ CSC(NO)NC=N: barrier 51 ± 1 kcal/mol, energy change 0 ± 1 kcal/mol  ([1,3] hydrogen shift)
→ CSC(=N)/N=C/N.O: barrier 64 ± 1 kcal/mol, energy change -35 ± 1 kcal/mol  (loss of water)


Start: CC1(O)CCC(=N)N1
→ CC(=O)CCC(=N)N: barrier 50 ± 1 kcal/mol, energy change 3 ± 1 kcal/mol
→ CC1(O)CCC(N)=N1: barrier 52 ± 1 kcal/mol, energy change -2 ± 1 kcal/mol  ([1,3] hydrogen shift)
→ CC1=NC(=N)CC1.O: barrier 58 ± 1 kcal/mol, energy change 13 ± 1 kcal/mol  (loss of water)
→ C=C1CCC(=N)N1.O: barrier 60 ± 1 kcal/mol, energy change 15 ± 1 kcal/mol  (loss of water)
→ CC1=CCC(=N)N1.O: barrier 61 ± 1 kcal/mol, energy change 16 ± 1 kcal/mol  (loss of water)
→ C=C(O)CCC(=N)N: barrier 67 ± 1 kcal/mol, energy change 12 ± 1 kcal/mol
→ C.N=C1CCC(=O)N1: barrier 81 ± 1 kcal/mol, energy change -3 ± 1 kcal/mol  (loss of methane)
→ CCC(=N)NC(C)=O: barrier 86 ± 1 kcal/mol, energy change -4 ± 1 kcal/mol
→ CCC(=N)/N=C(/C)O: barrier 102 ± 1 kcal/mol, energy change 1 ± 1 kcal/mol